Calculated reactions, lowest barriers found (gas phase, no zero-point energy; reactants and products apart; closed-shell steps only)

reaction, barrier, reaction energy (kcal/mol)
C=C(O)C(=O)Br.OC/C(O)=C/Cl >> Br.C=C(O)C(=O)OC/C(O)=C/Cl  23.4 ± 0.9  -9.1 ± 0.9
C=C(O)C(=O)Br.OC/C(O)=C/Cl >> C[C@@](O)(C(=O)Br)[C@H](Cl)C(=O)CO  27.0 ± 0.8  -27.1 ± 0.8
C=C(O)C(=O)Br.OC/C(O)=C/Cl >> C=C(O)C(O)(Br)O/C(=C\Cl)CO  43.9 ± 0.8  5.9 ± 0.8
C=CNC(COC)SN >> CC=N.CO/C=C/SN  53.9 ± 0.6  11.5 ± 0.6
C=CNC(COC)SN >> C/C=N/C(COC)SN  64.4 ± 0.6  -5.0 ± 0.6
C=CNC(COC)SN >> C=C/N=C/COC.NS  65.2 ± 0.7  21.3 ± 0.6
C=CNC(COC)SN >> C=CNC(=S)COC.N  72.6 ± 2.1  -12.7 ± 0.6
C=CNC(COC)SN >> CC[C@@H]1N[C@H](SN)CO1  85.3 ± 0.7  -22.8 ± 0.6
NC(=O)SC1CC1 >> N=C(O)SC1CC1  48.1 ± 0.5  15.3 ± 0.5
NC(=O)SC1CC1 >> N=C=O.SC1CC1  52.4 ± 0.5  18.2 ± 0.5
NC(=O)SC1CC1 >> C1=CC1.NC(O)=S  66.3 ± 0.5  52.0 ± 0.5
NC(=O)SC1CC1 >> NC(=S)OC1CC1  68.5 ± 0.5  12.9 ± 0.5
NC(=O)SC1CC1 >> NC(=O)CCC=S  72.1 ± 0.5  -5.9 ± 0.5
C[C@@H]1N[C@@H]2CC[C@@]1(C#N)O2 >> C[C@@H]1N=CCC[C@]1(O)C#N  57.7 ± 0.7  -0.7 ± 0.7
C[C@@H]1N[C@@H]2CC[C@@]1(C#N)O2 >> C[C@@H]1NC=CC[C@]1(O)C#N  80.8 ± 0.7  -0.4 ± 0.7
C[C@@H]1N[C@@H]2CC[C@@]1(C#N)O2 >> CC[C@@]1(C#N)OC=N[C@H]1C  95.0 ± 0.7  -1.3 ± 0.7